[R]C1=CC(=O)C=CC1=O with hydroxyborane (addition): calculated barriers against R (electronic energies, gas phase; relative to separate molecules; lowest routes found; machine-learned potential, ±0.9 kcal/mol)

R = formyl: BO.O=CC1=CC(=O)C=CC1=O → O=CC1=CC(OBO)=CCC1=O

| R | barrier (kcal/mol) | reaction energy (kcal/mol) |
|---|---|---|
| dimethylphosphino | 47 | -52 |
| carboxy | 48 | -52 |
| propargyl | 51 | -51 |
| hydroxy | 51 | -48 |
| formyl | 52 | -52 |